Isomers, calculated energies in kJ/mol (electronic energies, gas phase; best shapes found; machine-learned potential)

CC(=O)Cc1ccc(C(C)=O)[nH]1 < CC(=O)Cc1ccc(C2CO2)[nH]1 < C=C(O)CC1=NC(C2CO2)=CC1 < C[C@@]1(O)C[C@@]12C=CC([C@@H]1CO1)=N2
0, 144 ± 4, 245 ± 4, 272 ± 4

---

C/N=C1/CNC(=O)C1 < C=C1NC/C(=N/C)O1 < C=C=NC/C(O)=N/C
0, 97 ± 2, 164 ± 2

---

O=C(O)c1ccc[nH]1 < O=C(O)C1=NCC=C1 < O=C(O)C1C=CC=N1 < O=C([O-])C1=[NH+]C=CC1
0, 92 ± 2, 105 ± 2, 167 ± 2

---

CC/C=C/c1ccc(C(C)C)[nH]1 < C=CC(C)c1ccc(C(C)C)[nH]1 < CC(C)c1ccc(C2CCC2)[nH]1 < CC(C)C1C=CC(C2CCC2)=N1 ≈ CC(C)C1=NC(C2CCC2)C=C1
0, 20 ± 4, 39 ± 4, 90 ± 4, 90 ± 4

---

CC(=O)C(Cl)C[S-] < C/C([O-])=C(\Cl)CS < C=C([O-])C(Cl)CS < CC(=O)SC[CH-]Cl
0, 61 ± 2, 78 ± 2, 173 ± 2

---

CC1(Cl)[NH+]=N[BH2-]S1 < C/C(Cl)=[NH+]\N1[BH2-]S1 < CC1(Cl)NN2[BH2-][S+]21
0, 112 ± 2, 127 ± 2

---

C=C(C)C(=C)C=C(C)C < C=C(C)C1=CC(C)(C)C1 < CC(C)=C1C[C@@]2(C)C[C@@H]12 < CC1=C2CC(C)(C)C2C1
0, 23 ± 2, 59 ± 2, 152 ± 2

---

CCC1(Cl)C=C(S)CCC1 < CCCC(Cl)(C=C=S)CC < CCCC(C)(C=C=S)CCl
0, 103 ± 3, 106 ± 3

---

OCCc1ccc(-c2cccs2)[nH]1 < OCCC1C=CC(c2cccs2)=N1 < C1=C(c2cccs2)NC2(C1)CCO2
0, 65 ± 4, 113 ± 4

---

CCO/C(=N/N)C(=O)C(Cl)Cl < CCO/C(=N/N)C(O)=C(Cl)Cl < CCO/C(N=N)=C(/O)C(Cl)Cl < CCOC1=NNC1(O)C(Cl)Cl
0, 39 ± 3, 58 ± 3, 59 ± 3